Substituent effects on [R]C(O)(O)COC(C)=O (loss of water), calculated (gas phase, electronic energies; products apart; lowest routes found; ±0.6 kcal/mol)

R = chloro: CC(=O)OCC(O)(O)Cl → CC(=O)OCC(=O)Cl.O

| R | barrier (kcal/mol) | reaction energy (kcal/mol) |
|---|---|---|
| 4-cyanophenyl | 49 | +10 |
| H | 44 | +13 |
| chloro | 48 | +7 |
| mercapto | 42 | +4 |
| trifluoromethoxy | 47 | +6 |